Lowest calculated barriers found (gas phase, no zero-point energy; reactants and products apart; closed-shell steps only; machine-learned potential)

Reactant: C=CC(CCC)C(C)(C)NC
Product: CCCC1CCN(C)C1(C)C
Reaction energy: -14.3 ± 0.8 kcal/mol
Barrier: 94.8 ± 0.8 kcal/mol

Reactant: C=CC(CCC)C(C)(C)NC
Product: CCC[C@H]1CCC[C@]1(C)NC
Reaction energy: -14.8 ± 0.8 kcal/mol
Barrier: 107.8 ± 0.8 kcal/mol

---

Reactant: BCC(C)C=S.C=CNC(C)F
Product: BC[C@H](C)[C@H](S)C/C=N/[C@@H](C)F
Reaction energy: -23.3 ± 0.8 kcal/mol
Barrier: 10.4 ± 0.8 kcal/mol

Reactant: BCC(C)C=S.C=CNC(C)F
Product: BC[C@H](C)CSC/C=N/[C@@H](C)F
Reaction energy: -24.2 ± 0.8 kcal/mol
Barrier: 20.6 ± 0.8 kcal/mol

---

Reactant: SCCC(Br)OP(Cl)Br
Product: Br.SC/C=C/OP(Cl)Br
Reaction energy: 24.1 ± 0.6 kcal/mol
Barrier: 49.9 ± 0.6 kcal/mol

Reactant: SCCC(Br)OP(Cl)Br
Product: OP(Cl)Br.SC/C=C\Br
Reaction energy: 15.9 ± 0.6 kcal/mol
Barrier: 58.4 ± 0.6 kcal/mol

Reactant: SCCC(Br)OP(Cl)Br
Product: BrC1CCS1.OP(Cl)Br
Reaction energy: 13.4 ± 0.6 kcal/mol
Barrier: 72.1 ± 2.1 kcal/mol

Reactant: SCCC(Br)OP(Cl)Br
Product: C=CC(Br)OP(Cl)Br.S
Reaction energy: 22.3 ± 0.6 kcal/mol
Barrier: 75.3 ± 0.6 kcal/mol

Reactant: SCCC(Br)OP(Cl)Br
Product: C=S.CC(Br)OP(Cl)Br
Reaction energy: 28.9 ± 0.6 kcal/mol
Barrier: 89.8 ± 2.1 kcal/mol

---

Reactant: CC1CCN=C2CCNN21
Product: C=CC.C=NC1=NNCC1
Reaction energy: 38.3 ± 0.7 kcal/mol
Barrier: 52.5 ± 0.7 kcal/mol

Reactant: CC1CCN=C2CCNN21
Product: C/C1=N\NCC/C=N/CC1
Reaction energy: 26.6 ± 0.7 kcal/mol
Barrier: 88.6 ± 2.1 kcal/mol

Reactant: CC1CCN=C2CCNN21
Product: CCCC/N=C1/CCN=N1
Reaction energy: 13.2 ± 0.7 kcal/mol
Barrier: 128.7 ± 2.1 kcal/mol

---

Reactant: O=C1N=C=NOCO1
Product: N#CN1OCOC1=O
Reaction energy: -29.2 ± 0.6 kcal/mol
Barrier: 15.0 ± 2.1 kcal/mol

Reactant: O=C1N=C=NOCO1
Product: O=C=NC1=NOCO1
Reaction energy: -40.1 ± 0.6 kcal/mol
Barrier: 22.8 ± 0.6 kcal/mol

Reactant: O=C1N=C=NOCO1
Product: O=C=N/C=N/OC=O
Reaction energy: -46.7 ± 0.6 kcal/mol
Barrier: 44.1 ± 0.6 kcal/mol

---

Reactant: C=C(O)/C(=C\N)OCC
Product: CCO/C(C=N)=C(/C)O
Reaction energy: -7.3 ± 0.6 kcal/mol
Barrier: 27.7 ± 0.6 kcal/mol

Reactant: C=C(O)/C(=C\N)OCC
Product: C=C=C(C=N)OCC.O
Reaction energy: 25.3 ± 0.6 kcal/mol
Barrier: 60.2 ± 0.7 kcal/mol

Reactant: C=C(O)/C(=C\N)OCC
Product: C=C(O)C(C=N)OCC
Reaction energy: 1.2 ± 0.6 kcal/mol
Barrier: 67.8 ± 0.6 kcal/mol

---

Reactant: C=C1CC12OCO2
Product: C=C1CC1=O.C=O
Reaction energy: 4.0 ± 0.3 kcal/mol
Barrier: 43.2 ± 0.4 kcal/mol

Reactant: C=C1CC12OCO2
Product: C#CC1(C)OCO1
Reaction energy: -12.0 ± 0.3 kcal/mol
Barrier: 74.3 ± 2.0 kcal/mol

---

Reactant: CC(=S)C1=CC1.C[C@H]1C[C@]1(F)S
Product: C/C(S)=C1\C[C@H]1[C@H]1[C@H](C)[C@@]1(F)S
Reaction energy: -36.6 ± 0.8 kcal/mol
Barrier: 37.8 ± 0.9 kcal/mol